Computed reactions, easiest found (gas phase, electronic energies; products apart; closed-shell steps only; ±3 kJ/mol)

reaction, barrier, reaction energy (kJ/mol)
ClC1=CC=CC2(CCC2)C1 >> ClC12C=CC=C(CCC1)C2  181  -5
ClC1=CC=CC2(CCC2)C1 >> ClC1=CC2(CC=C1)CCC2  192  5
ClC1=CC=CC2(CCC2)C1 >> Cl[C@@H]1C=C[C@H]2[C@@H]1C21CCC1  290  63
ClC1=CC=CC2(CCC2)C1 >> Cl[C@@H]1C=C[C@H]2[C@@H]3CC[C@]23C1  337  40
ClC1=CC=CC2(CCC2)C1 >> ClC1=CC2(CCC2)[C@@H]2C[C@H]12  343  54
ClC1=CC=CC2(CCC2)C1 >> C1=CC=CC2(C=1)CCC2.Cl  371  308
ClC1=CC=CC2(CCC2)C1 >> C1#CCC2(C=C1)CCC2.Cl  392  313
CC1C=NC(=O)C1 >> C=C(C)CN=C=O  285  30
CC1C=NC(=O)C1 >> CC1=CNC(=O)C1  305  -30
CC1C=NC(=O)C1 >> CC1C=NC(O)=C1  322  51
CC1C=NC(=O)C1 >> [C-]#[N+]C(=O)CCC  331  97
CC1C=NC(=O)C1 >> C=C/C=N\C(=C)O  340  138
CC1C=NC(=O)C1 >> CC(C=N)C=C=O  360  111
CC1C=NC(=O)C1 >> CC1=CN=C(O)C1  404  18
OC1(CF)OCN=C1CS >> O=C(CF)/C(CS)=N\CO  187  54
OC1(CF)OCN=C1CS >> OC1(CF)OC=[NH+][C-]1CS  305  157
OC1(CF)OCN=C1CS >> OC1(CF)OCN/C1=C/S  309  41
OC1(CF)OCN=C1CS >> OC(CF)OC/N=C1/CS1  351  111